C#CCCN=C=O with 5 partners: lowest calculated barriers found (gas phase, electronic energies; relative to the pair in contact; products in contact; closed-shell steps only; machine-learned potential, ±0.6 kcal/mol)

barrier and reaction energy in kcal/mol
hydroxide → C#CC/C=N\[C-]=O.O   6.0   4.4
borohydride → [BH3-]N(C=O)CCC#C   17.8   -33.8
nitrite → O=NOC1=CC([O-])=NCC1   29.1   -8.7
bromide → C#CCCBr.N#C[O-]   34.5   18.5
chloride → O=C=NCCCl.[C-]#C   63.9   53.0